Calculated relative energies of isomers, kcal/mol (electronic energies, gas phase; best shapes found; machine-learned potential)

O=CC1C=CCC1 < C=C/C=C(\C)C=O < C=C(C=O)/C=C\C < CC1(C=O)C=CC1 < C=CC1OC=C1C
0.0, 9.9 ± 0.3, 12.1 ± 0.3, 22.2 ± 0.3, 38.2 ± 0.3

---

CCC(Br)(CCCl)SC < CSC(C)(CBr)CCCl < CS[C@H](CCl)[C@@H](C)CBr
0.0, 0.1 ± 0.6, 1.0 ± 0.6

---

O=C1CCN=C1Cl < OC1=CCN=C1Cl < OC1=C(Cl)N=CC1 < O=C=CC/N=C/Cl < C=C/N=C(/Cl)C=O < [O-]C1=C(Cl)[NH+]=CC1 < C/C=N\C(Cl)=C=O
0.0, 5.3 ± 0.5, 10.2 ± 0.5, 25.4 ± 0.5, 25.9 ± 0.5, 26.6 ± 0.5, 32.3 ± 0.5

---

CNC(S)(C(C)=O)C(=S)[SiH2]C < C[NH2+]C([S-])(C(C)=O)C(=S)[SiH2]C < CN[C@]1(S)/C(=[SiH]/C)SO[C@H]1C
0.0, 1.6 ± 0.8, 32.1 ± 0.8

---

CCC1C=CCC1=O < C=C/C=C(\C=O)CC < C/C=C\C(C=O)=C\C < C/C=C\C(=C=O)CC < CC[C@]12C=CC[C@H]1O2 < C=C=C/C(=C\O)CC < C=C=CC1(CC)CO1
0.0, 17.1 ± 0.3, 19.5 ± 0.3, 20.6 ± 0.3, 24.3 ± 0.3, 37.7 ± 0.3, 54.7 ± 0.3

---

O=CCN=C=S < N#CSCC=O < S=C=NC1CO1 < N#CSC1CO1 < N#COCC=S < N#C[S+]1[CH-]CO1
0.0, 4.0 ± 0.4, 20.2 ± 0.4, 26.9 ± 0.4, 27.6 ± 0.4, 65.9 ± 0.4

---

C/P=N/C=C(\N)OC(C)=O < CP/N=C1\C(=N)OC1(C)O < CPN=C=C(N)OC(C)=O
0.0, 16.2 ± 0.7, 20.6 ± 0.7

---

CC(=N)C(C)P < C/C=C(\C)NP < C=CC(C)NP
0.0, 0.4 ± 0.4, 7.3 ± 0.4

---

C=C/C=C(/B(O)O)C(=O)OC < COC1=C(B(O)O)C=CCO1 < COC1=C(B(O)O)[C@H]2C[C@H]2O1 < C=C/C=C1/B(O)OC1(O)OC
0.0, 13.3 ± 0.8, 26.4 ± 0.8, 37.9 ± 0.8

---

CC(CB(O)S)/C(F)=C/Br < CC(CB(S)Br)/C(F)=C/O < CC(C)[C@]1(F)B(S)O[C@H]1Br < C[C@@H](CB=S)[C@@H](F)[C@@H](O)Br < C[C@H]1CB(S)[C@]1(F)[C@@H](O)Br
0.0, 12.0 ± 0.7, 14.1 ± 0.7, 23.1 ± 0.7, 39.7 ± 0.7